Calculated reaction path (electronic energies, gas phase; ±0.6 kcal/mol)

CP1NC[C@@](C)(O)O[C@@H]1O → CC(=O)CNP(C)C(O)O

Reactant (Å):
C -2.07 -1.66 -0.48
P -0.84 -0.85 -1.59
N -0.78 0.78 -1.10
C -0.71 1.11 0.32
C 0.60 0.59 0.92
C 1.80 1.38 0.48
O 0.54 0.70 2.31
O 0.72 -0.82 0.68
C 0.69 -1.32 -0.64
O 1.84 -0.99 -1.37
H -3.07 -1.29 -0.72
H -1.87 -1.52 0.58
H -2.06 -2.73 -0.70
H -1.34 1.41 -1.65
H -1.54 0.69 0.89
H -0.72 2.19 0.45
H 1.81 2.33 1.02
H 1.77 1.60 -0.59
H 2.71 0.83 0.71
H 0.01 -0.03 2.63
H 0.71 -2.40 -0.51
H 1.70 -0.14 -1.80

Transition state (Å), 44 kcal/mol above it:
C -2.07 -1.57 -0.30
P -0.87 -0.92 -1.52
N -0.68 0.73 -1.14
C -0.76 1.20 0.23
C 0.50 0.88 1.02
C 1.71 1.72 0.71
O 0.35 0.42 2.23
O 0.95 -0.75 0.50
C 0.68 -1.51 -0.66
O 1.79 -1.46 -1.51
H -3.05 -1.12 -0.47
H -1.78 -1.41 0.74
H -2.16 -2.65 -0.47
H -1.12 1.34 -1.81
H -1.60 0.78 0.78
H -0.87 2.29 0.23
H 1.58 2.68 1.21
H 1.81 1.88 -0.36
H 2.59 1.23 1.11
H 0.57 -0.70 1.62
H 0.57 -2.55 -0.36
H 1.80 -0.60 -1.94

Product (Å), at 6 kcal/mol:
C -1.89 -1.48 0.09
P -0.93 -0.99 -1.39
N -0.60 0.69 -1.14
C -0.85 1.40 0.11
C 0.22 1.20 1.17
C 1.62 1.64 0.84
O -0.08 0.80 2.27
O 1.16 -1.36 0.42
C 0.76 -1.64 -0.91
O 1.69 -1.04 -1.75
H -2.92 -1.15 -0.01
H -1.49 -1.09 1.03
H -1.89 -2.57 0.14
H -0.94 1.22 -1.93
H -1.81 1.13 0.57
H -0.88 2.47 -0.12
H 1.73 2.68 1.16
H 1.81 1.59 -0.23
H 2.33 1.02 1.37
H 0.56 -1.81 1.03
H 0.80 -2.72 -1.11
H 1.48 -0.10 -1.76

Bond lengths, start to saddle to product (Å; atoms in order): C5-O8 1.43, 1.77, 2.83; O7-H20 0.96, 1.29, 2.96; O8-H20 2.22, 1.18, 0.96


C=C(O)C(=O)C(=N)CC → CCC(=N)C1(O)CC1=O

Reactant (Å):
C -1.65 1.64 -0.32
C -0.89 1.06 -1.26
O -1.21 1.07 -2.57
C 0.34 0.28 -0.96
O 0.85 -0.36 -1.87
C 0.97 0.29 0.41
N 1.22 1.37 1.03
C 1.35 -1.05 0.97
C 0.12 -1.89 1.27
H -1.37 1.59 0.71
H -2.57 2.14 -0.60
H -0.55 0.51 -3.01
H 0.89 2.18 0.50
H 1.94 -0.87 1.86
H 1.98 -1.56 0.23
H -0.52 -1.40 2.01
H -0.48 -2.07 0.38
H 0.41 -2.86 1.67

Transition state (Å), 40 kcal/mol above it:
C -1.54 1.21 -0.34
C -0.68 1.51 -1.44
O -0.86 1.83 -2.60
C 0.16 0.44 -0.93
O 0.38 -0.59 -1.76
C 0.95 0.41 0.32
N 1.39 1.47 0.89
C 1.22 -0.94 0.91
C -0.06 -1.66 1.33
H -1.25 1.36 0.68
H -2.57 0.95 -0.56
H 0.04 -0.33 -2.63
H 1.15 2.30 0.35
H 1.88 -0.79 1.77
H 1.75 -1.54 0.17
H -0.60 -1.09 2.07
H -0.71 -1.83 0.47
H 0.18 -2.63 1.76

Product (Å), at 33 kcal/mol:
C -1.59 0.85 -0.45
C -0.78 1.61 -1.41
O -0.69 2.53 -2.17
C -0.16 0.37 -0.88
O -0.18 -0.77 -1.70
C 0.91 0.43 0.17
N 1.48 1.51 0.53
C 1.26 -0.87 0.84
C 0.05 -1.51 1.52
H -1.69 1.21 0.56
H -2.41 0.27 -0.85
H 0.48 -0.65 -2.39
H 1.17 2.31 -0.03
H 2.05 -0.65 1.55
H 1.66 -1.55 0.09
H -0.38 -0.84 2.26
H -0.72 -1.77 0.79
H 0.35 -2.43 2.03

Changing bonds at start, saddle and product (Å; atoms numbered as listed): O3-H12 0.97, 2.35, 3.40; C1-C4 2.50, 1.96, 1.57; O5-H12 2.01, 0.97, 0.96


C=CN(C#CN)SN → C=CN=C=CN.N=S

Reactant (Å):
C 2.13 0.75 -1.47
C 1.29 0.89 -0.45
N -0.06 0.50 -0.42
C -0.69 0.46 0.78
C -1.26 0.42 1.84
N -1.85 0.44 3.06
S -0.77 -0.31 -1.74
N -0.33 -1.91 -1.61
H 3.14 1.11 -1.37
H 1.82 0.31 -2.41
H 1.61 1.33 0.49
H -2.68 1.02 3.12
H -2.00 -0.47 3.47
H 0.65 -2.10 -1.71
H -0.73 -2.39 -0.81

Transition state (Å), 34 kcal/mol above it:
C 2.08 1.37 -1.67
C 1.45 1.33 -0.49
N 0.24 0.65 -0.25
C -0.17 0.39 0.96
C -0.95 -0.56 1.44
N -2.01 -0.55 2.28
S -0.56 -0.41 -1.56
N -0.71 -1.82 -0.79
H 2.99 1.94 -1.76
H 1.71 0.83 -2.53
H 1.82 1.86 0.38
H -2.63 0.24 2.30
H -2.39 -1.43 2.57
H 0.20 -2.28 -0.77
H -0.80 -1.49 0.66

Product (Å), at 19 kcal/mol:
C 1.86 1.96 -1.49
C 1.49 1.52 -0.29
N 0.57 0.45 -0.19
C 0.20 -0.09 0.85
C -0.55 -1.00 1.49
N -1.77 -0.73 2.10
S -0.64 -0.54 -1.93
N -1.34 -1.64 -1.03
H 2.56 2.78 -1.57
H 1.48 1.51 -2.39
H 1.85 1.94 0.64
H -2.36 -0.14 1.53
H -2.26 -1.57 2.33
H -0.76 -2.49 -1.04
H -0.06 -1.92 1.78

Changing bonds at start, saddle and product (Å; atoms numbered as listed): N3-S7 1.70, 1.87, 2.34; N8-H15 1.01, 1.49, 3.10; C5-H15 3.90, 1.23, 1.08